Partners for N#Cc1ccc(C2CN2)cc1: lowest calculated barriers found (gas phase, electronic energies; relative to separate molecules; closed-shell steps only; ±0.9 kcal/mol)

barrier and reaction energy in kcal/mol
formonitrile oxide → N#CC1=CC=C([C@@H]2CN2)[C@@H]2ON=C[C@H]12   19.5   -13.9
dimethylborane → CB(C)[C@@H]1C=C([C@@H]2CN2)CC=C1C#N   43.3   -0.2
methanethiol → CSC(=N)c1ccc(C2CN2)cc1   48.7   -10.3
hydrazine → N=C(NN)c1ccc(C2CN2)cc1   50.3   -16.5
phosphine → N=C(P)c1ccc(C2CN2)cc1   52.4   -5.5
hydroxylamine → N=C(NO)c1ccc(C2CN2)cc1   53.6   -12.9